Easiest reactions found, calculated (gas phase, electronic energies; closed-shell steps only; ±0.4 kcal/mol)

CC=C=C/C(=C\C)CCC
→ C=CC1(CCC)C=C1CC: ΔE = 22.6 kcal/mol   barrier 55.2 kcal/mol